Computed barriers for different R in [R]CC(=O)ON=C (gas phase, no zero-point energy; products apart; closed-shell steps only; lowest routes found; from a machine-learned potential)

R = vinyl: C=CCC(=O)ON=C → C=CC=C=O.CN=O

barrier, reaction energy (kcal/mol)
R = methoxycarbonyl, 73.1 ± 0.7, +39.5 ± 0.7
R = isopropenyl, 74.5 ± 0.7, +42.4 ± 0.6
R = dimethylphosphino, 74.6 ± 0.7, +41.1 ± 0.6
R = vinyl, 75.0 ± 0.6, +42.5 ± 0.6
R = tert-butyl, 75.4 ± 0.7, +46.5 ± 0.7
R = cyclopropyl, 75.8 ± 0.6, +46.4 ± 0.6
R = propynyl, 76.3 ± 0.7, +43.1 ± 0.6
R = methyl, 76.4 ± 0.5, +47.7 ± 0.5
R = ethynyl, 76.6 ± 0.6, +42.9 ± 0.6
R = methylthio, 76.8 ± 0.6, +44.9 ± 0.6
R = H, 77.5 ± 0.5, +46.3 ± 0.4
R = 2-hydroxyethyl, 78.5 ± 0.7, +46.4 ± 0.6
R = trifluoromethyl, 78.5 ± 0.7, +46.0 ± 0.7
R = oxiranyl, 79.0 ± 0.6, +46.4 ± 0.6
R = aminomethyl, 79.2 ± 0.6, +48.3 ± 0.6
R = chloromethyl, 79.5 ± 0.6, +47.5 ± 0.6
R = dimethylamino, 79.6 ± 0.7, +50.2 ± 0.6
R = difluoromethyl, 79.9 ± 0.6, +47.3 ± 0.6
R = benzyl, 80.1 ± 0.9, +47.9 ± 0.9
R = methoxymethyl, 80.3 ± 0.6, +46.6 ± 0.6
R = propargyl, 80.7 ± 0.6, +48.8 ± 0.6
R = bromo, 80.8 ± 0.5, +49.9 ± 0.5
R = cyanomethyl, 84.0 ± 0.7, +49.7 ± 0.6